Substituent effects on [R]CNC(=O)CC(=O)OO, computed (gas phase, no zero-point energy; products apart; closed-shell steps only; lowest routes found; ±3 kJ/mol)

R = ethyl: CCCNC(=O)CC(=O)OO → CC(=O)OO.CCCN=C=O

| R | barrier (kJ/mol) | reaction energy (kJ/mol) |
|---|---|---|
| ethyl | 343 | 69 |
| amino | 335 | 58 |
| hydroxymethyl | 352 | 74 |
| dimethylamino | 338 | 67 |
| H | 344 | 70 |